Calculated reactions, lowest barriers found (gas phase, electronic energies; reactants and products apart; machine-learned potential, ±0.6 kcal/mol)

CC1BSCO1.O=CCP

| product | barrier (kcal/mol) | reaction energy (kcal/mol) | kind |
|---|---|---|---|
| CC1OCSB1OCCP | 17.7 | -48.2 | addition |
| C[C@H]1OCSBO[C@@H]1CP | 22.3 | -38.6 |  |
| O[C@H](CP)C[C@@H]1BSCO1 | 76.0 | -13.9 | addition |

C/C=C(\C)C[SiH](P)S

| product | barrier (kcal/mol) | reaction energy (kcal/mol) | kind |
|---|---|---|---|
| C=C(C)CC.P[SiH]=S | 21.4 | +26.2 |  |
| C=C(C)CC.P=[SiH]S | 35.5 | +32.6 |  |
| CC=C(C)C.P=[SiH]S | 68.7 | +31.6 |  |